Computed reactions, easiest found (gas phase, no zero-point energy; relative to separate molecules; ±1.7 kJ/mol)

reaction, reaction energy, barrier (kJ/mol)
C=CC1C=CCC1.C=CO >> C[C@H](CC=O)[C@H]1C=CCC1  -137  122
C=CC1C=CCC1.C=CO >> C=C[C@H]1CCC[C@@H]1CC=O  -129  128
C=CC1C=CCC1.C=CO >> C=C[C@H]1CC[C@H](CC=O)C1  -125  137
C=CC1C=CCC1.C=CO >> C=C[C@H]1CC=C[C@@H]1CCO  -84  174